Calculated barriers for different R in [R]C(C=C)N=C=O (gas phase, no zero-point energy; closed-shell steps only; lowest routes found)

R = cyano: C=CC(C#N)N=C=O → N#CC1=NC(=O)CC1

barrier, reaction energy (kcal/mol)
carbamoyl: 58.9 ± 0.7, -13.9 ± 0.6
2-hydroxyethyl: 60.4 ± 0.6, -17.4 ± 0.6
tert-butyl: 61.0 ± 0.7, -13.7 ± 0.7
dihydroxyboryl: 61.5 ± 0.6, -15.9 ± 0.6
isopropyl: 62.0 ± 0.6, -13.8 ± 0.6
2-furyl: 62.1 ± 0.8, -18.3 ± 0.8
methyl: 62.3 ± 0.5, -14.3 ± 0.5
chloromethyl: 62.3 ± 0.6, -12.0 ± 0.6
phenyl: 62.5 ± 0.8, -18.2 ± 0.8
ethyl: 62.5 ± 0.6, -14.2 ± 0.6
allyl: 62.7 ± 0.6, -13.1 ± 0.6
H: 63.2 ± 0.4, -9.7 ± 0.4
acetamido: 63.3 ± 0.7, -22.1 ± 0.7
oxiranyl: 63.4 ± 0.6, -13.2 ± 0.6
4-aminophenyl: 63.7 ± 0.9, -19.4 ± 0.9
hydroxymethyl: 63.7 ± 0.6, -14.1 ± 0.6
4-pyridyl: 64.0 ± 0.8, -16.6 ± 0.8
4-fluorophenyl: 64.0 ± 0.9, -18.2 ± 0.9
carboxymethyl: 64.1 ± 0.7, -12.3 ± 0.7
vinyl: 64.1 ± 0.6, -17.6 ± 0.6
aminomethyl: 64.1 ± 0.6, -13.0 ± 0.6
fluoromethyl: 64.2 ± 0.6, -11.9 ± 0.6
cyanomethyl: 64.3 ± 0.6, -12.2 ± 0.6
cyclobutyl: 64.5 ± 0.7, -14.2 ± 0.7
methoxymethyl: 64.6 ± 0.6, -11.2 ± 0.6
formyl: 64.7 ± 0.6, -11.1 ± 0.6
hydroxy: 65.3 ± 0.5, -25.5 ± 0.5
propargyl: 65.4 ± 0.6, -12.6 ± 0.6
cyano: 65.9 ± 0.6, -11.8 ± 0.6
methoxy: 65.9 ± 0.6, -25.6 ± 0.6
amino: 66.0 ± 0.5, -26.5 ± 0.5
difluoromethyl: 66.1 ± 0.6, -9.3 ± 0.6
cyclopropyl: 66.2 ± 0.7, -16.7 ± 0.6
2-thienyl: 66.4 ± 0.8, -19.4 ± 0.8
dimethylamino: 66.4 ± 0.6, -27.1 ± 0.6
mercapto: 66.6 ± 0.5, -17.6 ± 0.5
trifluoromethyl: 66.7 ± 0.7, -7.3 ± 0.7
methoxycarbonyl: 67.7 ± 0.7, -8.4 ± 0.7
bromo: 69.0 ± 0.5, -11.8 ± 0.5
methylthio: 69.0 ± 0.6, -19.6 ± 0.6
acetoxy: 69.3 ± 0.8, -11.9 ± 0.7
chloro: 69.4 ± 0.5, -13.6 ± 0.5
phenoxy: 69.7 ± 0.9, -20.1 ± 0.9
trifluoromethoxy: 70.3 ± 0.8, -16.7 ± 0.8
fluoro: 71.1 ± 0.5, -15.4 ± 0.5